Lowest calculated barriers found (gas phase, no zero-point energy; relative to separate molecules)

From CCCC(=S)S.CSOC(C)=O
1. CC/C=C(\S)SC(C)(O)OSC; reaction energy 40 ± 4 kJ/mol, activation energy 132 ± 4 kJ/mol
2. C=C(OSC)OC(S)(S)CCC; reaction energy 99 ± 4 kJ/mol, activation energy 169 ± 4 kJ/mol
3. CSOC(C)(O)CCCC(=S)S; reaction energy 0 ± 4 kJ/mol, activation energy 359 ± 4 kJ/mol


From C=C(NC)N[SiH3]
1. C=C([N-][SiH3])[NH2+]C; reaction energy 141 ± 2 kJ/mol, activation energy 196 ± 2 kJ/mol
2. C/N=C(/C)N[SiH3]; reaction energy -36 ± 2 kJ/mol, activation energy 223 ± 2 kJ/mol
3. CN/C(C)=N\[SiH3]; reaction energy -26 ± 2 kJ/mol, activation energy 225 ± 2 kJ/mol
4. C=C([N-]C)[NH2+][SiH3]; reaction energy 189 ± 2 kJ/mol, activation energy 229 ± 2 kJ/mol
5. C=C(N)N(C)[SiH3]; reaction energy 3 ± 2 kJ/mol, activation energy 239 ± 2 kJ/mol


From CC(S)=C=C=NCF
1. CC(=S)C=C=NCF; reaction energy -73 ± 2 kJ/mol, activation energy 147 ± 2 kJ/mol
2. CC(=S)C#CNCF; reaction energy -19 ± 2 kJ/mol, activation energy 148 ± 2 kJ/mol
3. CC#C/C(S)=N/CF; reaction energy -26 ± 2 kJ/mol, activation energy 202 ± 2 kJ/mol
4. C/C(S)=C\[C]/N=C\F; reaction energy 48 ± 2 kJ/mol, activation energy 234 ± 2 kJ/mol
5. C/C(S)=C(\C#N)CF; reaction energy -161 ± 2 kJ/mol, activation energy 242 ± 2 kJ/mol
6. C=C(S)C#CNCF; reaction energy 10 ± 2 kJ/mol, activation energy 277 ± 2 kJ/mol